Calculated reactions (electronic energies, gas phase; closed-shell steps only; from a machine-learned potential)

{
 "reactant": "CC[C@@H](SC)[C@H](C)C(N)N",
 "reactions_kcal_mol": [
  {
   "product": "CC[C@@H](SC)[C@H](C)C=N.N",
   "barrier": 58,
   "error": 1,
   "type": "loss of ammonia"
  },
  {
   "product": "C.CCC(C=C(N)N)SC",
   "barrier": 94,
   "error": 2,
   "type": "loss of methane"
  }
 ]
}